Reactions found by calculation (gas phase, no zero-point energy; reactants and products apart; closed-shell steps only; ±0.6 kcal/mol)

C[BH:2]C.O[CH2:1]CCl>>C[B:2](C)[CH:1](O)CCl.[H:3][H:4]
broken C1–H3, B2–H4; formed C1–B2, H3–H4
barrier 29 kcal/mol; reaction energy 5 kcal/mol

C[BH:2]C.OC[CH2:1]Cl>>C[B:2](C)[CH:1](Cl)CO.[H:3][H:4]
broken C1–H3, B2–H4; formed C1–B2, H3–H4
barrier 30 kcal/mol; reaction energy 2 kcal/mol

C[BH:2][CH3:3].OC[CH2:1]Cl>>C[BH:2][CH:1](Cl)CO.[CH4:3]
broken C1–H4, B2–C3; formed C1–B2, H4–C3
barrier 36 kcal/mol; reaction energy -1 kcal/mol

OC[CH2:3][CH2:2][O:1]C(=S)CBr>>OC[CH:3]=[CH2:2].S=C(CBr)[OH:1]
broken O1–C2, C3–H4; formed O1–H4
barrier 66 kcal/mol; reaction energy 17 kcal/mol

BrC[C:1](OCCC[OH:3])=[S:2]>>BrC[CH:1]1OCCC[O:3][S:2]1
broken O3–H4; formed C1–H4, S2–O3
barrier 70 kcal/mol; reaction energy 14 kcal/mol

O[CH2:3]CCO[C:1](CBr)=[S:2]>>O[C@H:3]1CCO[C@@:1]1(CBr)[SH:2]
broken C3–H4; formed C1–C3, S2–H4
barrier 70 kcal/mol; reaction energy -6 kcal/mol

S=C(CBr)OC[CH2:1][CH2:2][OH:3]>>S=C(CBr)OC[CH:1]=[CH2:2].[OH2:3]
broken C1–H4, C2–O3; formed O3–H4
barrier 71 kcal/mol; reaction energy 13 kcal/mol

OCC[CH2:3][O:2][C:1](=S)CBr>>OCC[CH:3]=[O:2].S=[CH:1]CBr
broken C1–O2, C3–H4; formed C1–H4
barrier 75 kcal/mol; reaction energy 19 kcal/mol

S=C(CBr)OC[CH2:1][CH2:2][OH:3]>>S=C(CBr)OC[CH3:1].[CH2:2]=[O:3]
broken C1–C2, O3–H4; formed C1–H4
barrier 95 kcal/mol; reaction energy 17 kcal/mol

OCC[CH:1]=[CH2:2].c1c[cH:4]nc[cH:3]1>>OCC[C@H:1]1[CH2:2][C@H:4]2C=C[C@@H:3]1C=N2
formed C1–C3, C2–C4
barrier 31 kcal/mol; reaction energy -4 kcal/mol

C=CCC[OH:1].c1c[cH:3]cc[n:2]1>>C=CCC[O:1][CH:3]1C=C[NH:2]C=C1
broken O1–H4; formed O1–C3, H4–N2
barrier 68 kcal/mol; reaction energy 12 kcal/mol

CC(/C(O)=[CH:1]/C)=[C:2]=S>>CC1=C(O)[CH:1](C)[C:2]1=S
formed C1–C2
barrier 22 kcal/mol; reaction energy -7 kcal/mol

CC(/[C:2](O)=C/[CH3:1])=[C:3]=[S:4]>>CC1=[C:3]([SH:4])[C:2]1(O)C=[CH2:1]
broken C1–H5; formed C2–C3, S4–H5
barrier 50 kcal/mol; reaction energy 28 kcal/mol

C/C=C(/C(C)=[C:2]=[S:3])[OH:1]>>C/C=C1/C(C)=[C:2]([SH:3])[O:1]1
broken O1–H4; formed O1–C2, S3–H4
barrier 61 kcal/mol; reaction energy 15 kcal/mol

CC([C:2]#C[CH3:1])/[C:3](C)=[N:4]/N>>C[C@@H]1[C:2](=C=[CH2:1])[C@:3]1(C)[NH:4]N
broken C1–H5; formed C2–C3, N4–H5
barrier 62 kcal/mol; reaction energy 31 kcal/mol

CC#CC(C)/[C:1](=N/[NH2:3])[CH3:2]>>CC#CC(C)[C:1]#[N+][NH-:3].[CH4:2]
broken C1–C2, N3–H4; formed C2–H4
barrier 86 kcal/mol; reaction energy 46 kcal/mol

CC([CH2:3]O[C:1](Cc1ccc(N)cc1)=[S:2])=[O:4]>>CC1=[CH:3]O[CH:1](Cc2ccc(N)cc2)[S:2][O:4]1
broken C3–H5; formed C1–H5, S2–O4
barrier 75 kcal/mol; reaction energy 24 kcal/mol

CC(=O)COC(=S)Cc1ccc([NH2:2])[cH:1]c1>>CC(=O)COC(=S)CC1=C[CH2:1]C(=[NH:2])C=C1
broken N2–H3; formed C1–H3
barrier 81 kcal/mol; reaction energy 27 kcal/mol

S=C(Cl)O/[CH:2]=C/N[OH:1]>>S=C(Cl)O[CH2:2]/C=[NH+]\[O-:1]
broken O1–H3; formed C2–H3
barrier 31 kcal/mol; reaction energy -5 kcal/mol

O[NH:1]/C=[CH:2]/OC(=S)Cl>>O/[N:1]=C/[CH2:2]OC(=S)Cl
broken N1–H3; formed C2–H3
barrier 51 kcal/mol; reaction energy -15 kcal/mol

ON/[CH:1]=C/[O:2][C:3](=S)Cl>>ON[CH:1](C=[O:2])[C:3](=S)Cl
broken O2–C3; formed C1–C3
barrier 56 kcal/mol; reaction energy -9 kcal/mol

S=C(Cl)O/C=[CH:3]/[NH:2][OH:1]>>S=C(Cl)OC=[C:3]=[NH:2].[OH2:1]
broken O1–N2, C3–H4; formed O1–H4
barrier 72 kcal/mol; reaction energy -13 kcal/mol

OC[CH:1]=[O:2].c1c[cH:4]nc[cH:3]1>>OC[C@@H:1]1[O:2][C@@H:4]2C=C[C@H:3]1C=N2
formed C1–C3, O2–C4
barrier 35 kcal/mol; reaction energy 15 kcal/mol

O=CC[OH:1].c1cn[cH:3][cH:2]c1>>O=CC[O:1][CH:2]1C=CC=N[CH2:3]1
broken O1–H4; formed O1–C2, H4–C3
barrier 72 kcal/mol; reaction energy 21 kcal/mol

O=CC[OH:1].c1c[cH:3][cH:2]cn1>>O=CC[O:1][CH:2]1C=NC=C[CH2:3]1
broken O1–H4; formed O1–C2, H4–C3
barrier 72 kcal/mol; reaction energy 22 kcal/mol